Computed barriers and reaction energies (gas phase, no zero-point energy; ±0.7 kcal/mol)

C=[C:1]=[C:2](C=O)C(C)(SC)[S:3][SH:4] → C=[CH:1][C:2]1(C=O)C(C)(SC)[S:3]1=[S:4] (rearrangement): broken S4–H5; formed C1–H5, C2–S3; barrier 22.5 kcal/mol, energy change +2.0 kcal/mol

CC(/C(C)=N\[PH:2][SiH2:3]C)=[CH2:1] → C/C(N=[PH:2])=C(/C)[CH2:1][SiH2:3]C ([1,5] shift of a group): broken P2–Si3; formed C1–Si3; barrier 52.2 kcal/mol, energy change +5.1 kcal/mol

C/C(=N/P[SiH2:3]C)[C:2](C)=[CH2:1] → CC1=NP[SiH:3](C)[C:2]1(C)[CH3:1] (rearrangement): broken Si3–H4; formed C1–H4, C2–Si3; barrier 61.4 kcal/mol, energy change -23.7 kcal/mol